Lowest calculated barriers found (gas phase, electronic energies; products apart, ions in contact; closed-shell steps only; machine-learned potential)

{"reactant": "C=C=C(CC)C(=C)[SiH2]C", "reactions_kj_mol": [{"product": "C=C1CC([SiH2]C)=C1CC", "barrier": 148, "reaction_energy": -27, "error": 3, "type": "ring closure (ring of 4)"}, {"product": "C=C.C=C(C#CC)[SiH2]C", "barrier": 254, "reaction_energy": 105, "error": 3, "type": "loss of ethylene"}, {"product": "C=C=C(CC)/C(C)=[SiH]\\C", "barrier": 320, "reaction_energy": 81, "error": 3, "type": "[1,3] hydrogen shift"}]}

---

{"reactant": "O=C1CC=CSC1", "reactions_kj_mol": [{"product": "OC1=CC=CSC1", "barrier": 265, "reaction_energy": 25, "error": 2, "type": "[1,3] hydrogen shift"}, {"product": "O=C1CC[C]SC1", "barrier": 274, "reaction_energy": 182, "error": 2, "type": "[1,2] hydrogen shift"}, {"product": "C=C=O.C=CC=S", "barrier": 280, "reaction_energy": 178, "error": 2, "type": "retro-[4+2] cycloaddition"}, {"product": "C=C1CC(C=S)O1", "barrier": 292, "reaction_energy": 164, "error": 2, "type": "[3,3] sigmatropic shift"}, {"product": "CC(=O)/C=C\\C=S", "barrier": 372, "reaction_energy": 63, "error": 9}]}

---

{"reactant": "CC(C)(C)C(Cl)C[S-]", "reactions_kj_mol": [{"product": "CC(C)(C)C1CS1.[Cl-]", "barrier": 29, "reaction_energy": -64, "error": 2, "type": "loss of chloride"}, {"product": "CC(C)(C)/C=C/S.[Cl-]", "barrier": 162, "reaction_energy": -37, "error": 2, "type": "loss of chloride"}, {"product": "CC(C)(C)[C-](Cl)CS", "barrier": 196, "reaction_energy": 179, "error": 2, "type": "[1,3] hydrogen shift"}]}

---

{"reactant": "C/C=C(/C)C(C)(F)C=N", "reactions_kj_mol": [{"product": "C=C[C@@]1(C)[C@@H](N)[C@]1(C)F", "barrier": 165, "reaction_energy": 47, "error": 3}, {"product": "C/C=C(/C)C(C)=C=N.F", "barrier": 308, "reaction_energy": 76, "error": 3, "type": "loss of hydrogen fluoride"}, {"product": "C=C(F)/C(C)=C\\C.C=N", "barrier": 375, "reaction_energy": 111, "error": 9}, {"product": "C#N.C/C=C(/C)C(C)F", "barrier": 412, "reaction_energy": 34, "error": 3, "type": "loss of hydrogen cyanide"}, {"product": "C#N.CC/C(C)=C(\\C)F", "barrier": 426, "reaction_energy": 28, "error": 9, "type": "loss of hydrogen cyanide"}]}

---

{"reactant": "Nc1ccc(Br)[nH]1", "reactions_kj_mol": [{"product": "NC1=NC(Br)C=C1", "barrier": 199, "reaction_energy": 6, "error": 2, "type": "[1,5] hydrogen shift"}, {"product": "NC1C=CC(Br)=N1", "barrier": 210, "reaction_energy": 49, "error": 2, "type": "[1,5] hydrogen shift"}, {"product": "[NH3+][c-]1ccc(Br)n1", "barrier": 215, "reaction_energy": 137, "error": 2, "type": "[1,3] hydrogen shift"}, {"product": "N=C1CC=C(Br)N1", "barrier": 322, "reaction_energy": 29, "error": 2, "type": "[1,3] hydrogen shift"}, {"product": "[NH-]C1=CC=C(Br)[NH2+]1", "barrier": 326, "reaction_energy": 207, "error": 2, "type": "[1,3] hydrogen shift"}, {"product": "NC1=CC=C=[NH+]1.[Br-]", "barrier": 349, "reaction_energy": 223, "error": 2, "type": "dissociation"}, {"product": "N=C1C=CC(Br)N1", "barrier": 378, "reaction_energy": 6, "error": 2, "type": "[1,5] hydrogen shift"}]}

---

{"reactant": "OCc1ccc(Cl)[nH]1", "reactions_kj_mol": [{"product": "C=C1C=CC(Cl)=N1.O", "barrier": 204, "reaction_energy": 74, "error": 2, "type": "loss of water"}, {"product": "OCC1C=CC(Cl)=N1", "barrier": 207, "reaction_energy": 42, "error": 2, "type": "[1,5] hydrogen shift"}, {"product": "OCC1=NC(Cl)C=C1", "barrier": 221, "reaction_energy": 52, "error": 2, "type": "[1,5] hydrogen shift"}, {"product": "Cl[C@@H]1C=C[C@]2(CO2)N1", "barrier": 328, "reaction_energy": 127, "error": 2}, {"product": "C=O.Clc1ccc[nH]1", "barrier": 329, "reaction_energy": 89, "error": 2, "type": "loss of formaldehyde"}]}

---

{"reactant": "Cc1ccc[nH]1", "reactions_kj_mol": [{"product": "CC1=NCC=C1", "barrier": 202, "reaction_energy": 50, "error": 2, "type": "[1,5] hydrogen shift"}, {"product": "CC1C=CC=N1", "barrier": 204, "reaction_energy": 65, "error": 2, "type": "[1,5] hydrogen shift"}, {"product": "C=C1C=CCN1", "barrier": 388, "reaction_energy": 89, "error": 2, "type": "[1,5] hydrogen shift"}, {"product": "C=C1[CH-]C=C[NH2+]1", "barrier": 422, "reaction_energy": 291, "error": 2, "type": "[1,3] hydrogen shift"}]}

---

{"reactant": "CC1=C(S)CN2CC12", "reactions_kj_mol": [{"product": "CC1=CCN=CC1S", "barrier": 205, "reaction_energy": -74, "error": 2}, {"product": "CC1=CCNC=C1S", "barrier": 211, "reaction_energy": -71, "error": 2}, {"product": "CC1=CC=NCC1S", "barrier": 236, "reaction_energy": -82, "error": 3}]}

---

{"reactant": "CC(C)c1ccc[nH]1", "reactions_kj_mol": [{"product": "CC(C)C1=NCC=C1", "barrier": 201, "reaction_energy": 50, "error": 2, "type": "[1,5] hydrogen shift"}, {"product": "CC(C)C1C=CC=N1", "barrier": 206, "reaction_energy": 64, "error": 2, "type": "[1,5] hydrogen shift"}, {"product": "C[C@@H]1C[C@@]12C=CCN2", "barrier": 363, "reaction_energy": 151, "error": 2}]}

---

{"reactant": "C=Cc1ccc(C#N)[nH]1", "reactions_kj_mol": [{"product": "C=CC1C=CC(C#N)=N1", "barrier": 221, "reaction_energy": 101, "error": 3, "type": "[1,5] hydrogen shift"}, {"product": "C/C=C1/C=CC(C#N)=N1", "barrier": 225, "reaction_energy": 48, "error": 3, "type": "hydrogen shift"}, {"product": "C=CC1=NC(=C=N)C=C1", "barrier": 357, "reaction_energy": 139, "error": 3, "type": "hydrogen shift"}]}

---

{"reactant": "C=CC1CN=C=C1CBr", "reactions_kj_mol": [{"product": "C=C[C@@H]1C[C@]1(C#N)CBr", "barrier": 93, "reaction_energy": -257, "error": 9, "type": "[1,3] shift of a group"}, {"product": "C=C/C=C(\\[C]N=C)CBr", "barrier": 109, "reaction_energy": -99, "error": 9, "type": "ring opening"}, {"product": "C=C[C@@H]1C=N[C][C@@H]1CBr", "barrier": 254, "reaction_energy": 9, "error": 9, "type": "[1,4] hydrogen shift"}]}

---

{"reactant": "N#CCC(Cl)C[S-]", "reactions_kj_mol": [{"product": "N#CCC1CS1.[Cl-]", "barrier": 43, "reaction_energy": -29, "error": 2, "type": "loss of chloride"}, {"product": "N#C/C=C/CS.[Cl-]", "barrier": 84, "reaction_energy": -9, "error": 2, "type": "loss of chloride"}, {"product": "N#CC/C=C/S.[Cl-]", "barrier": 188, "reaction_energy": 1, "error": 2, "type": "loss of chloride"}, {"product": "N#CC[C-](Cl)CS", "barrier": 195, "reaction_energy": 170, "error": 2, "type": "[1,3] hydrogen shift"}, {"product": "ClC1CSC1.[C-]#N", "barrier": 217, "reaction_energy": 137, "error": 2, "type": "loss of cyanide"}]}